Lowest calculated barriers found (gas phase, no zero-point energy; ±2 kJ/mol)

SC1=CCCC=C1Br
  SC1=C(Br)C=CCC1   ΔE -18 kJ/mol, barrier 179 kJ/mol  ([1,5] hydrogen shift)
  SC1=C(Br)CCC=C1   ΔE -15 kJ/mol, barrier 187 kJ/mol  ([1,5] hydrogen shift)
  S=C1CCCC=C1Br   ΔE -24 kJ/mol, barrier 227 kJ/mol  ([1,3] hydrogen shift)
  SC1=C(Br)C[C@@H]2C[C@H]12   ΔE +28 kJ/mol, barrier 262 kJ/mol
  S[C@@]12C=CC[C@@H]1[C@H]2Br   ΔE +51 kJ/mol, barrier 310 kJ/mol
  BrC12CCCC=C1S2   ΔE +77 kJ/mol, barrier 330 kJ/mol